Computed barriers for different R in [R]C[Si](C)(C)Cl with hydroxyborane (electronic energies, gas phase; relative to separate molecules; lowest routes found; ±3 kJ/mol)

R = dimethylphosphino: BO.CP(C)C[Si](C)(C)Cl → CP(C)C[Si](C)(C)[OH+][BH2-]Cl

barrier, kJ/mol
BO.C[Si](C)(Cl)COC(F)(F)F → C[Si](C)(COC(F)(F)F)[OH+][BH2-]Cl: 87
BO.C[Si](C)(Cl)CF → C[Si](C)(CF)[OH+][BH2-]Cl: 84
BO.C[Si](C)(Cl)CC(F)(F)F → C[Si](C)(CC(F)(F)F)[OH+][BH2-]Cl: 87
BO.C[Si](C)(C)Cl → C[Si](C)(C)[OH+][BH2-]Cl: 88
BO.C[Si](C)(Cl)CCO → C[Si](C)(CCO)[OH+][BH2-]Cl: 92
BO.CP(C)C[Si](C)(C)Cl → CP(C)C[Si](C)(C)[OH+][BH2-]Cl: 88